Computed reactions, easiest found (gas phase, electronic energies; reactants and products apart)

Cc1nccn1C.S=CC12C=C1O2
1. C#COC1=CS[C@@H]2N=C(C)N(C)[C@H]12; reaction energy -58.7 ± 0.9 kcal/mol, Ea = 38.2 ± 0.9 kcal/mol
CC(=O)/C=C\C(=O)CS
1. C[C@@]12OC(CS)=C[C@@H]1O2; reaction energy 16.0 ± 0.6 kcal/mol, Ea = 31.6 ± 0.7 kcal/mol
2. CC(=O)/C=C\C1(O)CS1; reaction energy 3.6 ± 0.6 kcal/mol, Ea = 37.2 ± 0.6 kcal/mol
3. CC(=O)C1C=C([O-])C[SH+]1; reaction energy 34.6 ± 0.6 kcal/mol, Ea = 38.5 ± 0.7 kcal/mol
4. CC1=CCC(=O)CSO1; reaction energy 8.8 ± 0.6 kcal/mol, Ea = 44.5 ± 2.1 kcal/mol
5. C=S.CC(=O)CC=C=O; reaction energy 29.3 ± 0.6 kcal/mol, Ea = 48.6 ± 0.6 kcal/mol
6. C=C1C=CC(O)(CS)O1; reaction energy -0.6 ± 0.6 kcal/mol, Ea = 54.1 ± 0.6 kcal/mol